Computed reactant, transition state and product (electronic energies, gas phase; machine-learned potential, ±0.03 eV)

C=COC(=O)CBr.[Cl-] → C=COC(=O)CCl.[Br-] (substitution at carbon)

Start (Å)
C 1.782 -0.989 -0.548
C 0.313 -0.697 -0.596
O -0.465 -1.162 -1.380
Cl 1.415 1.611 -1.939
Br 2.039 -2.660 0.477
H 2.336 -0.217 -0.039
H 2.156 -1.174 -1.543
C -1.947 1.090 1.407
C -1.264 0.703 0.335
O -0.060 0.066 0.470
H -2.859 1.651 1.278
H -1.597 0.870 2.403
H -1.552 0.897 -0.687

Saddle point (Å), 0.33 eV above the start
C 1.818 -0.599 -0.710
C 0.353 -0.429 -0.785
O -0.358 -0.780 -1.685
Cl 2.103 1.493 -1.669
Br 1.632 -2.743 0.348
H 2.360 -0.236 0.136
H 2.314 -1.036 -1.551
C -1.969 1.074 1.443
C -1.451 0.390 0.429
O -0.105 0.193 0.347
H -3.037 1.209 1.496
H -1.342 1.501 2.211
H -2.025 -0.050 -0.372

Product (Å), -0.22 eV from the start
C 1.886 -0.110 -0.974
C 0.385 -0.089 -0.895
O -0.360 -0.332 -1.802
Cl 2.441 1.479 -1.639
Br 1.042 -2.886 0.346
H 2.336 -0.243 -0.001
H 2.197 -0.884 -1.661
C -1.987 0.891 1.495
C -1.344 0.134 0.614
O -0.028 0.374 0.316
H -3.000 0.643 1.764
H -1.510 1.740 1.961
H -1.762 -0.727 0.115

Bond lengths, start to saddle to product (Å; atoms in order): C1-Br5 1.98, 2.40, 3.19; C1-Cl4 2.97, 2.32, 1.81


C=NC1(SC)CCN(C)C1=O → CSC12OCN=C1CCN2C

Start (Å)
C -2.134 1.267 1.532
N -1.128 1.510 0.796
C -0.295 0.398 0.386
S -0.004 -0.909 1.637
C 0.906 0.039 2.870
C 1.006 0.877 -0.253
C 1.292 -0.167 -1.330
N -0.035 -0.603 -1.714
C -0.260 -1.509 -2.811
C -0.974 -0.378 -0.765
O -2.133 -0.734 -0.780
H -2.796 2.092 1.771
H -2.357 0.281 1.937
H 0.342 0.921 3.166
H 1.893 0.326 2.518
H 1.016 -0.615 3.731
H 1.826 0.989 0.450
H 0.801 1.843 -0.711
H 1.819 0.248 -2.188
H 1.872 -1.009 -0.937
H 0.293 -2.440 -2.662
H 0.059 -1.057 -3.749
H -1.323 -1.727 -2.852

Saddle point (Å), 1.77 eV above the start
C -1.989 0.870 1.024
N -0.788 1.589 0.960
C 0.045 0.789 0.299
S 0.682 -1.045 1.492
C 0.624 -0.128 3.041
C 1.299 1.084 -0.485
C 1.324 -0.097 -1.483
N -0.089 -0.538 -1.576
C -0.541 -1.541 -2.512
C -0.752 -0.072 -0.552
O -1.993 -0.105 -0.251
H -2.891 1.462 0.916
H -2.049 0.131 1.828
H 0.058 0.795 2.871
H 1.626 0.130 3.373
H 0.128 -0.720 3.808
H 2.197 1.116 0.121
H 1.174 2.031 -1.013
H 1.668 0.190 -2.475
H 1.929 -0.921 -1.108
H -0.077 -2.501 -2.289
H -0.279 -1.241 -3.524
H -1.621 -1.634 -2.429

Product (Å), 0.73 eV from the start
C -1.881 1.145 1.021
N -0.698 1.959 0.807
C 0.142 1.204 0.232
S 0.584 -1.455 0.955
C 0.079 -0.964 2.613
C 1.364 1.448 -0.584
C 1.243 0.308 -1.631
N -0.082 -0.301 -1.418
C -0.251 -1.601 -2.038
C -0.347 -0.188 -0.013
O -1.682 -0.138 0.386
H -2.734 1.630 0.551
H -2.075 1.002 2.085
H 0.325 0.080 2.805
H 0.633 -1.589 3.309
H -0.986 -1.133 2.744
H 2.275 1.345 0.002
H 1.340 2.439 -1.026
H 1.307 0.678 -2.653
H 2.041 -0.430 -1.484
H 0.515 -2.322 -1.727
H -0.196 -1.483 -3.119
H -1.231 -1.995 -1.781

Changing bonds at start, saddle and product (Å; atoms numbered as listed): C3-S4 1.83, 2.28, 2.79; C1-O11 3.06, 1.60, 1.44; S4-C10 2.64, 2.68, 1.85


O=C(CF)CC(=O)c1ccncc1 → O=C1C[C@@]2(CF)O[C@H]3C=C1[C@@H]2C=N3

Start (Å)
O 0.576 0.222 2.388
C 0.307 1.170 1.689
C -0.997 1.269 0.925
C -1.482 -0.100 0.491
O -2.507 -0.571 0.929
C 1.278 2.334 1.617
F 1.117 3.056 0.448
C -0.656 -0.844 -0.510
C 0.442 -0.279 -1.152
C 1.144 -1.048 -2.074
N 0.826 -2.305 -2.384
C -0.234 -2.835 -1.764
C -0.999 -2.155 -0.828
H -1.746 1.684 1.601
H -0.895 1.937 0.073
H 2.294 1.949 1.659
H 1.101 3.000 2.461
H 0.754 0.740 -0.966
H 2.001 -0.633 -2.587
H -0.478 -3.854 -2.033
H -1.848 -2.620 -0.349

Saddle point (Å), 2.38 eV above the start
O 0.553 -0.762 1.157
C 0.315 0.419 0.641
C -1.063 1.061 0.927
C -2.072 0.399 -0.024
O -3.268 0.485 0.017
C 1.518 1.331 0.771
F 1.362 2.492 0.026
C -1.191 -0.462 -0.882
C 0.060 0.231 -1.160
C 1.129 -0.607 -1.615
N 1.282 -1.788 -1.094
C 0.290 -2.140 -0.220
C -1.069 -1.745 -0.448
H -1.371 0.898 1.959
H -1.038 2.134 0.729
H 2.408 0.805 0.430
H 1.638 1.625 1.813
H 0.007 1.241 -1.546
H 1.878 -0.253 -2.313
H 0.504 -2.991 0.409
H -1.876 -2.260 0.054

Product (Å), 1.77 eV from the start
O 0.571 -0.844 0.985
C 0.309 0.447 0.438
C -1.054 1.033 0.876
C -2.094 0.421 -0.084
O -3.285 0.555 -0.042
C 1.501 1.299 0.814
F 1.357 2.561 0.257
C -1.222 -0.463 -0.923
C 0.108 0.263 -1.095
C 1.144 -0.646 -1.634
N 1.286 -1.795 -1.092
C 0.361 -1.926 0.009
C -1.070 -1.704 -0.421
H -1.305 0.772 1.902
H -1.049 2.119 0.773
H 2.417 0.851 0.431
H 1.567 1.408 1.895
H 0.025 1.219 -1.604
H 1.768 -0.369 -2.477
H 0.538 -2.835 0.567
H -1.873 -2.250 0.054

Changing bonds at start, saddle and product (Å; atoms numbered as listed): O1-C12 5.22, 1.97, 1.47; C2-C9 3.19, 1.83, 1.56